Partners for CC(=O)NC[Si](C)(C)Cl: lowest calculated barriers found (gas phase, electronic energies; relative to separate molecules; products apart, ions in contact; closed-shell steps only; machine-learned potential, ±3 kJ/mol)

barrier and reaction energy in kJ/mol
hydrogen bromide → CC(=O)Br.C[Si](C)(Cl)CN   82   71
hydroxylamine → CC(O)(NC[Si](C)(C)Cl)ON   160   23
hydrogen cyanide → C=C(NC[Si](C)(C)Cl)OC=N   203   87
water → C/C(O)=[NH+]/C[Si](C)(C)O.[Cl-]   50   15
furan → CNC(C)=O.C[Si](C)(Cl)c1ccco1   314   -1
hydrogen fluoride → CC(O)(F)NC[Si](C)(C)Cl   122   32